Computed reactions and their energies (gas phase, no zero-point energy; relative to the pair in contact; products in contact; machine-learned potential, ±3 kJ/mol)

reaction, reaction energy (kJ/mol)
CC#[O+].O=C(Cl)CCCO -> CC(=O)Cl.[O+]#CCCCO | -28
CC#[O+].O=C(Cl)CCCO -> CC(=[OH+])OCCCC(=O)Cl | -109